Lowest calculated barriers found (gas phase, electronic energies; reactants and products apart; ±0.5 kcal/mol)

O.O=C[SiH3]
1. O=C[SiH2]O.[H][H]; energy change -19 kcal/mol; barrier 33 kcal/mol